Calculated barriers (gas phase, electronic energies; relative to separate molecules; closed-shell steps only)

Start: CC/C(=N/NC)N(C)C
  C/C=C(/NNC)N(C)C   barrier 58.8 ± 0.6 kcal/mol  ([1,3] hydrogen shift)
  C.CCC(/N=N\C)=N\C   barrier 83.7 ± 0.7 kcal/mol  (loss of methane)
  C=N.CCC(=N)N(C)C   barrier 88.9 ± 0.7 kcal/mol


Start: CC1CCC(O)=C1S
  C[C@H]1CCC(=O)[C@H]1S   barrier 40.1 ± 0.6 kcal/mol
  C.OC1=CCC=C1S   barrier 82.3 ± 0.6 kcal/mol  (loss of methane)
  CCC(C)C(S)=C=O   barrier 88.3 ± 0.6 kcal/mol


Start: COC1=CCC=C(N)O1
  COC(=O)[C@H]1C[C@H]1[C]N   barrier 52.9 ± 0.6 kcal/mol  ([2,3] sigmatropic shift)
  COC(=O)C1CC=C1N   barrier 60.4 ± 0.6 kcal/mol  ([1,3] shift of a group)
  COC1=CCCC(=N)O1   barrier 63.8 ± 0.6 kcal/mol  ([1,3] hydrogen shift)
  COC(=O)CCC=C=N   barrier 94.7 ± 0.8 kcal/mol


Start: C=C=C1NCC(F)=C1C
  C=CC1=NCC(F)=C1C   barrier 50.6 ± 0.6 kcal/mol  ([1,3] hydrogen shift)
  C=Cc1[nH]cc(F)c1C   barrier 64.8 ± 0.6 kcal/mol  ([1,5] hydrogen shift)
  C=C=C1NC(F)C=C1C   barrier 69.4 ± 0.6 kcal/mol


Start: C=C[C@H]1OC[C@@H](CC)[C@H]1C
  C=CC(CC)CO/C=C\C   barrier 56.9 ± 0.4 kcal/mol
  C=C[C@@H](O)[C@H](C)C(=C)CC   barrier 85.8 ± 0.4 kcal/mol
  C=CC(=O)[C@H](C)[C@@H](C)CC   barrier 93.5 ± 2.0 kcal/mol
  C=C=COCC(CC)CC   barrier 122.0 ± 0.4 kcal/mol


Start: C=CC(C)(OC=N)OCCC
  CCCO/C(C)=C/CNC=O   barrier 29.5 ± 0.8 kcal/mol  ([3,3] sigmatropic shift)
  C=CC(=C)OCCC.NC=O   barrier 36.7 ± 0.8 kcal/mol
  C/C=C(/C)OCCC.N=C=O   barrier 40.5 ± 0.8 kcal/mol  (loss of isocyanic acid)
  C=C=C(C)OCCC.NC=O   barrier 45.2 ± 0.8 kcal/mol
  C=CC(C)(OCCC)ON=C   barrier 126.2 ± 0.8 kcal/mol


Start: C=C=C=CCO.OP1CCCN1
  C=C=C[C@H](CO)[C@H]1CNP(O)C1   barrier 83.5 ± 0.9 kcal/mol  (addition)


Start: O/N=C/C1(Cl)C=C1
  O/N=C/C1=CC1Cl   barrier 27.3 ± 0.5 kcal/mol  ([1,3] shift of a group)
  On1ccc(Cl)c1   barrier 42.2 ± 2.1 kcal/mol  ([1,3] shift of a group)
  C=CC(Cl)=C=NO   barrier 48.3 ± 2.1 kcal/mol
  N#CC1(Cl)C=C1.O   barrier 64.0 ± 0.6 kcal/mol  (loss of water)


Start: CC/C(C)=N/[C@]1(C)C[C@H]1C
  C=C(CC)/N=C(\C)CCC   barrier 55.9 ± 0.7 kcal/mol


Start: C=CP1CC1C.CNCC(=S)Cl
  CNCC(=S)[C@H](CCl)P1C[C@@H]1C   barrier 39.8 ± 2.2 kcal/mol
  CC1CP1CCN(C)CC(=S)Cl   barrier 46.6 ± 0.8 kcal/mol  (addition)


Start: CC1=NC(F)CC1=S
  CC1=NC=CC1=S.F   barrier 59.0 ± 0.6 kcal/mol  (loss of hydrogen fluoride)
  CC1(F)N=CCC1=S   barrier 59.7 ± 0.6 kcal/mol  ([1,3] shift of a group)
  CC1=C(S)CC(F)=N1   barrier 68.8 ± 0.6 kcal/mol  ([1,5] hydrogen shift)
  C=C1NC(F)CC1=S   barrier 74.1 ± 0.6 kcal/mol  ([1,3] hydrogen shift)
  C=C1N=CCC1=S.F   barrier 74.8 ± 0.7 kcal/mol  (loss of hydrogen fluoride)
  CC1=C(SF)CC=N1   barrier 74.8 ± 0.6 kcal/mol  ([1,5] shift of a group)
  CC(=C=S)/N=C(\C)F   barrier 100.5 ± 2.1 kcal/mol


Start: O=C=CC1=CN=NC1
  O=C=Cc1cn[nH]c1   barrier 30.4 ± 0.6 kcal/mol  ([1,5] hydrogen shift)
  O=C=CC1C=NN=C1   barrier 30.6 ± 0.6 kcal/mol  ([1,5] hydrogen shift)
  O=C1C=C2C=NN1C2   barrier 97.3 ± 2.1 kcal/mol  (ring closure (ring of 5))